Isomers by computed energy, kcal/mol (gas phase, no zero-point energy; best shapes found; machine-learned potential, ±0.6 kcal/mol)

| isomer | energy |
|---|---|
| NCCC1=CCCC1=O | 0.0 |
| O=C1CC[C@@H]2NCC[C@@H]12 | 6.6 |
| O=CCCC1=CCCN1 | 13.3 |
| CCC1NCCC1=C=O | 19.6 |
| OC1=CC[C@@H]2NCC[C@@H]12 | 21.5 |

| isomer | energy |
|---|---|
| CC[Si]1(N=C=S)CC1 | 0.0 |
| N=C1CC[Si]2(CC2)S1 | 8.1 |
| CC[Si]1(SC#N)CC1 | 14.8 |
| C/C=[Si](/CC)SC#N | 26.4 |

| isomer | energy |
|---|---|
| C/C=C/OCN=[N+]=[N-] | 0.0 |
| C[C@@H](N=[N+]=[N-])[C@@H]1CO1 | 4.4 |
| C=N/N=N\C(C)C=O | 4.7 |
| C/C(=N\N=N)C1CO1 | 16.5 |

| isomer | energy |
|---|---|
| CCC1=CC(Cl)CO1 | 0.0 |
| C/C=C1/CC(Cl)CO1 | 2.8 |
| CC=C=CC(Cl)CO | 26.8 |

| isomer | energy |
|---|---|
| NC(O)C(=O)NCCO | 0.0 |
| NCCOC(=O)C(N)O | 7.9 |
| N[C@@H](O)[C@]1(O)NCCO1 | 11.2 |
| N/C(O)=C(\O)NCCO | 31.3 |
| N[C@@H]1O[C@]1(O)NCCO | 37.0 |

| isomer | energy |
|---|---|
| CC(C)CCN=[N+]=[N-] | 0.0 |
| CC(C)C/C=N/N=N | 9.7 |
| CC(C)C/C=N\N=N | 11.5 |